Partners for O=C(Cl)CCl: lowest computed barriers found (electronic energies, gas phase; reactants and products apart; ±0.6 kcal/mol)

- boron trifluoride → FB(F)OC(F)(Cl)CCl (barrier 27.2 kcal/mol, reaction energy 4.4 kcal/mol)
- water → Cl.O=C(O)CCl (barrier 26.9 kcal/mol, reaction energy -9.0 kcal/mol)
- ethanol → CCOC(=O)CCl.Cl (barrier 22.7 kcal/mol, reaction energy -13.6 kcal/mol)
- methanol → COC(=O)CCl.Cl (barrier 14.8 kcal/mol, reaction energy -13.6 kcal/mol)
- formic acid → Cl.O=COC(=O)CCl (barrier 34.1 kcal/mol, reaction energy 4.2 kcal/mol)
- 2-methoxybutadiene → C=CC(Cl)(CC(=O)CCl)OC (barrier 20.4 kcal/mol, reaction energy -14.3 kcal/mol)
- hydrogen bromide → OC(Cl)(Br)CCl (barrier 29.7 kcal/mol, reaction energy -1.9 kcal/mol)
- methanethiol → CSC(=O)CCl.Cl (barrier 17.8 kcal/mol, reaction energy -9.2 kcal/mol)
- nitric acid → O=[N+]([O-])OC(O)(Cl)CCl (barrier 18.0 kcal/mol, reaction energy -1.1 kcal/mol)
- dimethylborane → CB(C)OC(Cl)CCl (barrier 8.6 kcal/mol, reaction energy -49.9 kcal/mol)